Easiest reactions found, calculated (gas phase, electronic energies; reactants and products apart; closed-shell steps only; from a machine-learned potential)

C1=CCPC1.CCC(Cl)C=O

| product | barrier (kcal/mol) | reaction energy (kcal/mol) |
|---|---|---|
| CC[C@@H](Cl)[C@H](O)[C@H]1C=CPC1 | 33.5 ± 0.8 | -16.1 ± 0.8 |
| CCC(Cl)COP1CC=CC1 | 53.3 ± 0.8 | -26.9 ± 0.8 |

CC1(C)CCCC1(C)C

| product | barrier (kcal/mol) | reaction energy (kcal/mol) |
|---|---|---|
| C.CC1(C)[C@@H]2CC[C@@]21C | 102.9 ± 2.1 | +46.2 ± 0.4 |

CC(F)/N=C(/N)N[SiH3]

| product | barrier (kcal/mol) | reaction energy (kcal/mol) |
|---|---|---|
| C/C=N\C(N)=N\[SiH3].F | 20.4 ± 0.6 | +18.6 ± 0.6 |